Computed reactions, easiest found (gas phase, no zero-point energy; reactants and products apart; closed-shell steps only)

reaction, barrier, reaction energy (eV)
CC[C@@H]1CCCN(N)[C@@H]1C>>CCC[C@@H](CC)[C@@H](C)N=N,3.21 ± 0.09,0.52 ± 0.03
CCCC(CC)N1BC1>>BC/N=C(/CC)CCC,1.16 ± 0.03,0.55 ± 0.03
CCCC(CC)N1BC1>>CCC1CCCBN1C,1.63 ± 0.03,-1.90 ± 0.03
CCCC(CC)N1BC1>>CCCC(CC)[N+]1=C[BH2-]1,2.36 ± 0.03,0.67 ± 0.03
CC[C@@H]1CC[C@@H](C)C(=O)C1>>C=C(O)C(C)C/C=C/CC,3.33 ± 0.02,1.36 ± 0.02
CC[C@@H]1CC[C@@H](C)C(=O)C1>>C=CC(CC)C/C(O)=C/C,3.40 ± 0.02,1.46 ± 0.02
CC1CCO1.OC1CCO1>>CC1CCO1.O=CCCO,1.41 ± 0.02,-0.59 ± 0.02
CC=C=C(N)N[SiH](C)C=O>>C/C=C/C(N)=[NH+]\[Si](C)=C\[O-],1.27 ± 0.03,0.00 ± 0.03
CC=C=C(N)N[SiH](C)C=O>>C/C=C\C(=N)N[SiH](C)C=O,1.94 ± 0.03,-1.12 ± 0.03
CC=C=C(N)N[SiH](C)C=O>>C.C#C/C(N)=N/[SiH](C)C=O,3.19 ± 0.03,0.47 ± 0.03
CC(C)C1CC=C1O>>C=C/C(O)=C/C(C)C,1.54 ± 0.02,-0.37 ± 0.01
CC(C)C1CC=C1O>>C=CC.OC1=CCC1,2.63 ± 0.01,1.15 ± 0.01
CC(C)C1CC=C1O>>CC(C)C1CCC1=O,2.84 ± 0.01,-0.64 ± 0.01
CC(C)C1CC=C1O>>CC(C)CCC=C=O,3.22 ± 0.01,-0.47 ± 0.01
CNCSS.O=C=C1C2NN12>>CNCSSC(=O)[C@@H]1[C@@H]2NN12,1.27 ± 0.04,-2.07 ± 0.03
CNCSS.O=C=C1C2NN12>>CNCSS/C(O)=C1\C2NN12,1.36 ± 0.03,-1.24 ± 0.03
CNC(=S)CS.COC1(F)CN1>>CN[C@@](S)(CS)N1C[C@@]1(F)OC,1.65 ± 0.04,0.25 ± 0.04
CNC(=S)CS.COC1(F)CN1>>C[NH2+][C@@]([S-])(CS)N1C[C@]1(F)OC,2.37 ± 0.04,0.42 ± 0.04
C[C@@H]1[C@@H](O)[C@H]2[C@H](C[SiH3])[C@@H]12>>C[C@H](C=O)[C@H]1C[C@@H]1C[SiH3],3.10 ± 0.03,-0.59 ± 0.03
C=C(O)COC.CC(N)(O)C#N>>COCC(=O)CC(=N)C(C)(N)O,0.94 ± 0.04,-0.96 ± 0.04
C=C(O)COC.CC(N)(O)C#N>>COC[C@@](C)(O)N[C@@](C)(O)C#N,2.31 ± 0.04,-0.77 ± 0.04
C=C(O)COC.CC(N)(O)C#N>>COCC(=O)CN[C]C(C)(N)O,2.46 ± 0.04,1.13 ± 0.04
C=C1OC(Br)/C1=N\C>>Br.C=NC1=COC1=C,2.16 ± 0.03,1.27 ± 0.02
C=C1OC(Br)/C1=N\C>>C=NC1=C(C)OC1Br,3.38 ± 0.02,0.10 ± 0.02
C=C1OC(Br)/C1=N\C>>C/N=C1/C(C)=[O+][C-]1Br,3.66 ± 0.03,2.14 ± 0.09
C1=C2OCOCC12>>O=C1[C@H]2COC[C@@H]12,2.00 ± 0.02,-1.61 ± 0.01
C1=C2OCOCC12>>C=C1C=COCO1,2.68 ± 0.01,-2.38 ± 0.01